Ring opening, calculated (electronic energies, gas phase; closed-shell steps only)

(reaction energy, barrier; kcal/mol)
NC[C@@H]1C(Br)=C[C@H]1N>>N/C=C/C(Br)=C/CN  -13 ± 1  23 ± 1
CC(=S)C1=C=CO1>>CC(=S)C#CC=O  -75 ± 2  9 ± 2
CCC1=C(C)CC(C=O)N1>>C=C(C)/C(CC)=[NH+]/C=C/[O-]  27 ± 1  65 ± 2
CC1=C(O)[C@@H](N)[C@H](O)C=N1>>CC(=N/C=C\O)/C(O)=C/N  11 ± 1  44 ± 1
COCC1(N=C=S)CN=N1>>C=N/N=C(\COC)N=C=S  -13 ± 1  33 ± 1
CCCC1=NP(C)NO1>>CCCC(=O)N=P(C)=N  -25 ± 1  17 ± 1
CC(C)=CC1=CCN1>>C=CC(=N)C=C(C)C  -17 ± 1  30 ± 1
FC1CCC2=C(CC2)C1>>C=C1CCC(F)CC1=C  -9 ± 1  36 ± 1
O=C1N=CC12C=CC2>>C=C/C=C1/C=NC1=O  -12 ± 1  30 ± 1
O=C1NCC1(O)SS>>C=[NH+]/C([O-])=C(\O)SS  32 ± 1  54 ± 2
CN(C)N1C[C@@H](O)C2=NC[C@@H]21>>C=NC1=CN(N(C)C)CC1O  -24 ± 1  20 ± 1
C[C@@H]1S[C]C2=C(N)[C@@]21Cl>>CC1S[C]C([C]N)=C1Cl  -11 ± 1  20 ± 1